Computed reactions and their energies (electronic energies, gas phase; relative to the pair in contact; products in contact; machine-learned potential, ±0.02 eV)

{
  "reactant": "C=[N+]([O-])[O-].OCCS",
  "reactions_ev": [
    {
      "product": "C=[N+]([O-])O.OCC[S-]",
      "reaction_energy": 0.04,
      "type": "hydrogen transfer between molecules"
    },
    {
      "product": "C[N+](=O)[O-].OCC[S-]",
      "reaction_energy": -0.14,
      "type": "hydrogen transfer between molecules"
    },
    {
      "product": "C=[N+]([O-])OCCO.[SH-]",
      "reaction_energy": 1.0,
      "type": "substitution at carbon"
    },
    {
      "product": "C=CO.C=[N+]([O-])O.[SH-]",
      "reaction_energy": 0.61
    },
    {
      "product": "C=N[O-].O=[SH]CCO",
      "reaction_energy": 0.41,
      "type": "substitution at oxygen"
    }
  ]
}

{
  "reactant": "F.[C-]#CCCl",
  "reactions_ev": [
    {
      "product": "C=C=CF.[Cl-]",
      "reaction_energy": -0.57
    },
    {
      "product": "C#CCCl.[F-]",
      "reaction_energy": 0.28,
      "type": "hydrogen transfer between molecules"
    }
  ]
}

{
  "reactant": "F.[CH2-]C#CS(C)=O",
  "reactions_ev": [
    {
      "product": "C=C=CF.CS[O-]",
      "reaction_energy": 0.83
    }
  ]
}